Loss of methanol, calculated barrier (electronic energies, gas phase; closed-shell steps only)

barrier in kJ/mol
C=C(CO)NSC → C=C=NSC.CO: 428 ± 9
COC(F)(C(C)=O)/C(O)=N\O → CC(=O)/C(F)=C(\O)N=O.CO: 251 ± 3
COC(F)(C(C)=O)/C(O)=N\O → CC(=O)/C(F)=C(/O)N=O.CO: 255 ± 3
COC(C)OC=O → C=COC=O.CO: 311 ± 1
COC1(N)CC(=S)O/C1=N\O → CO.NC1=C(N=O)OC(=S)C1: 275 ± 3
COC(F)(CN)N=O → CO.N/C=C(\F)N=O: 338 ± 2
COC1(C(Cl)=C=O)C=C[SiH2]N1 → CO.O=C=C(Cl)C1=N[SiH2]C=C1: 210 ± 3
C=CN(N)OC → C=CN=N.CO: 165 ± 9
C=CC(C)(CO)OC → C=CC(=C)CO.CO: 271 ± 1
COC(C)(S)NCCCF → CC(=S)NCCCF.CO: 136 ± 3